Easiest reactions found, calculated (gas phase, no zero-point energy; products apart; closed-shell steps only; machine-learned potential)

product, barrier, reaction energy (kJ/mol)

C#CCCCCC(F)F
C=C=C.C=CCC(F)F	247 ± 3	+103 ± 3
C#CCCC/C=C/F.F	289 ± 3	+94 ± 3
C=C1CC1CCC(F)F	437 ± 3	+19 ± 3
C#CCCCC(F)CF	438 ± 3	+33 ± 3


CN1CCC(C)(CCl)C1
[CH2-][NH+](C)CC/C(C)=C/Cl	358 ± 3	+323 ± 3
C.C[C@@]12CCN(C1)[C@@H]2Cl	408 ± 9	+124 ± 3